Isomers, calculated energies in kJ/mol (electronic energies, gas phase; best shapes found; from a machine-learned potential, ±3 kJ/mol)

CC1=C(C)OBC1  0
CC1=CCOBC1  13
CC1=CC=[O+][BH2-]C1  148

---

O=CCC(=O)ON=O  0
O=NOC1CC(=O)O1  11
O=CCC(=O)[N+](=O)[O-]  54

---

CC1N=C(F)C=CC12CC2  0
CC1=NC(F)=CCC12CC2  11
CC1C=C(F)N=CC12CC2  27
CC1=N[C@]2(F)C[C@@H]2C12CC2  63
C=CC1(/C=C\C(=N)F)CC1  86
C[C@H]1N=C(F)[C@H]2C=C1CC2  133
CCC1=C=CC(F)=NC1C  149

---

C/N=C(\C=S)CO  0
C[N+]([O-])=C1CSC1  129
C=C(C=S)N(C)O  134
CN(O)C1=CSC1  149

---

O=C(/C=C(\O)[SiH3])C(F)(F)F  0
O=C([SiH3])/C=C(\O)C(F)(F)F  12
O=C(/C=C(/O)[SiH3])C(F)(F)F  16
O=C([SiH3])CC(=O)C(F)(F)F  33
O=C([SiH3])/C=C(/O)C(F)(F)F  68
O=C(CC(O)=[SiH2])C(F)(F)F  137

---

N#C[C@@H]1C=C[C@@H]1OO  0
OON=C1C=CC=C1  57
OO/N=C1/[C@@H]2C=C[C@H]12  316